Isomers, calculated energies in kJ/mol (gas phase, electronic energies; best shapes found; from a machine-learned potential, ±2 kJ/mol)

isomer,energy
CC(=O)OCCC(C)O,0
CC(=O)OC(C)CCO,0
CC(=O)[C@@H](O)C[C@@H](C)O,44
C=C(O)OC(C)CCO,113

isomer,energy
C/C=C1/C=NCC1,0
C=C/N=C\C=C\C,81
CC=C=C/N=C/C,134
CC#C/C=N\CC,134
CC=C=CN1CC1,221

isomer,energy
NP(=O)(S)C(F)=C=CS,0
NOP(=S)=C(F)/C=C/S,250
NOP(S)C(F)=C=CS,275

isomer,energy
O[C@@H]1CC(Cl)=N[C@@H]1O,0
O=CCC(Cl)/N=C/O,20
N=C(Cl)CC(O)C=O,21
C=C(Cl)NC(O)C=O,72
O[C@H]1N[C@]2(Cl)C[C@H]1O2,108

isomer,energy
[OH+]=C(CCl)C(F)(F)F,0
[OH+]=C(CF)C(F)(F)Cl,46
OC(F)(CCl)[C+](F)F,128

isomer,energy
C=CC1=C(S)C(C)NC1,0
CC#C[C@@]1(CN)S[C@H]1C,87
C=CC(S)(C#CC)CN,128
C=C=C1[C@@H](C)[C@@]1(S)CN,183
C=CC12CNC(C)[C-]1[SH+]2,249

isomer,energy
C[C@@H]1CBO[C@@]1(C)N,0
CC1(C)BOC1(C)N,100
BOC(C)(N)C(=C)C,129

isomer,energy
C=NC(=S)C(Cl)(Br)Br,0
Cl[C@@]1(Br)N2C[C@@]21SBr,84
SC1(C(Cl)(Br)Br)C=N1,84
ClC(Br)(Br)C12CN1S2,126
ClC(Br)(Br)[C@@]12N[C@@H]1S2,158

isomer,energy
OB(O)CC(=[OH+])CF,0
O[B-]1(F)[OH+]CCC1=[OH+],10
OB(O)C(=[OH+])CCF,32
OB(O)/C([OH2+])=C/CF,68
OB(O)[C@@]1([OH2+])C[C@H]1F,140
OB(O)C(O)C[CH+]F,154

isomer,energy
C/N=C(/C=O)CN,0
C/N=C(\C=O)CN,15
CN1OC=C1CN,231
CN1O[C]C1CN,386